Easiest calculated reactions found for N#C/C=C\S, by partner (gas phase, electronic energies; relative to separate molecules; products apart, ions in contact; ±0.6 kcal/mol)

| partner | products | barrier (kcal/mol) | reaction energy (kcal/mol) |
|---|---|---|---|
| trimethylamine | C[NH+](C)C.N#C/C=C\[S-] | -4 | -11 |
| methylborane | CBC(C#N)CS | 1 | -32 |
| dimethylborane | CB(C)S/C=C\C#N.[H][H] | 13 | -17 |
| formonitrile oxide | N#C[C@H]1C=NO[C@H]1S | 15 | -36 |
| vinyl alcohol | C[C@H](O)[C@H](C#N)C=S | 19 | -19 |
| methyl vinyl ether | CO[C@H](C)[C@H](C#N)C=S | 20 | -18 |
| 1-methoxybutadiene | CO/C=C/[C@H](C)[C@@H](C#N)C=S | 21 | -18 |
| 1,3-butadiene | C=C[C@H](C)[C@H](C#N)C=S | 23 | -18 |
| ammonia | N#CCC(N)S | 45 | -14 |